Lowest calculated barriers found (gas phase, no zero-point energy; products apart; from a machine-learned potential, ±0.7 kcal/mol)

From CCN([SiH2]C(N)=O)/C(C)=N/C
- CCN([SiH2]C(=N)O)/C(C)=N/C: barrier 44.9 kcal/mol   reaction energy 11.2 kcal/mol  ([1,3] hydrogen shift)
- C=C.CN/C(C)=N\[SiH2]C(N)=O: barrier 60.4 kcal/mol   reaction energy 22.5 kcal/mol  (loss of ethylene)
- CC[NH+]([SiH2-])/C(C)=N/C.N=C=O: barrier 61.7 kcal/mol   reaction energy 61.0 kcal/mol  (loss of isocyanic acid)
- C=C(NC)N(CC)[SiH2]C(N)=O: barrier 79.3 kcal/mol   reaction energy 9.1 kcal/mol  ([1,3] hydrogen shift)
- C.CCN1[SiH2]C(=O)N/C1=N\C: barrier 96.6 kcal/mol   reaction energy 5.7 kcal/mol  (loss of methane)

From CC/C(N)=N/N(CN)CO
- CCC1(N)NN(CN)CO1: barrier 40.0 kcal/mol   reaction energy 4.7 kcal/mol
- C=N.CCC(N)/N=N/CO: barrier 56.2 kcal/mol   reaction energy 31.6 kcal/mol
- C=O.CCC(N)/N=N/CN: barrier 60.9 kcal/mol   reaction energy 31.9 kcal/mol  (loss of formaldehyde)
- C/C=C(\N)NN(CN)CO: barrier 67.2 kcal/mol   reaction energy 16.6 kcal/mol  ([1,3] hydrogen shift)
- CC.N=C=NN(CN)CO: barrier 105.6 kcal/mol   reaction energy 31.9 kcal/mol  (loss of ethane)

From C=C=NOOC(=O)OC
- C=C(N=O)OC(=O)OC: barrier 23.2 kcal/mol   reaction energy -60.9 kcal/mol  ([3,3] sigmatropic shift)